[4+2] cycloaddition: 8 computed examples (gas phase, no zero-point energy; relative to separate molecules; ±0.8 kcal/mol)

reaction energy, barrier in kcal/mol
- BrCc1ccncc1.C#N → BrCC1=C[C@@H]2C=N[C@H]1C=N2: 14.2, 40.1
- BrCc1cccs1.C1=CCC=C1 → BrC[C@@]12SC=C[C@@H]1[C@@H]1C=C[C@H]2C1: -10.3, 28.3
- C#N.Fc1ccc(CBr)cc1 → FC1=C[C@@H]2C=N[C@H]1C=C2CBr: 24.1, 46.6
- C1=CCC=C1.Fc1ccc(CBr)cc1 → FC1=C[C@@H]2[C@@H]3C=C[C@@H](C3)[C@]2(CBr)C=C1: 4.7, 34.0
- BrCCc1ccccc1.C#N → BrCC[C@]12C=C[C@H](C=C1)N=C2: 25.3, 45.8
- C=CC=C.Cc1ccc(CBr)cc1 → C=C[C@@H]1C[C@H]2C=C(C)[C@@H]1C=C2CBr: 1.3, 34.0
- C=C1OC1S.O=C(Cl)/N=C\Cl → S[C@@H]1O[C@]12C[C@H](Cl)N=C(Cl)O2: -34.1, 19.2
- BrCc1cccs1.c1ccoc1 → BrC[C@@]12SC=C[C@@H]1[C@H]1C=C[C@@H]2O1: 5.0, 32.6